Loss of methylamine, calculated (gas phase, electronic energies; products apart; closed-shell steps only; ±3 kJ/mol)

(reaction energy, barrier; kJ/mol)
- CCN(CC)N(N)OC → CCN(CC)N=O.CN: -89, 324
- CNN(C)CN(C)CCl → C=NCN(C)CCl.CN: -14, 286
- CNC(F)(F)C(C)S → CC(S)=C(F)F.CN: 157, 322
- CNC1CSNN1 → C1=NNSC1.CN: 56, 217
- C[Si](C)(C)C(O)CN → CN.C[Si](C)(C)C=O: 93, 424
- CN[C@H](N)[C@@](C)(NS)SN → CC(C=N)(NS)SN.CN: 65, 244